Lowest calculated barriers found (gas phase, electronic energies; reactants and products apart; closed-shell steps only; ±0.8 kcal/mol)

reaction, barrier, reaction energy (kcal/mol)
CSC(=O)/C(=C/O)CN >> CSC(=O)/C(=C/[O-])C[NH3+]  20.0  +18.5
CSC(=O)/C(=C/O)CN >> C=C(C=O)C(=O)SC.N  23.8  +16.6
CSC(=O)/C(=C/O)CN >> CS.O=C1NC/C1=C\O  62.2  +31.7
CSC(=O)/C(=C/O)CN >> CS.NCC(=C=O)C=O  78.5  +30.1
CSC(=O)/C(=C/O)CN >> CS/C(O)=C(\C=O)CN  83.1  +8.1
C=CC(=C)OC.COC(=O)OCF >> C=C(OC)C(COC)C(=O)OCF  63.3  -6.3
COC(=O)OCOC(F)(F)F.O >> COC(O)(O)OCOC(F)(F)F  48.3  +5.8
COC(=O)OCOC(F)(F)F.O >> COC(=O)O.OCOC(F)(F)F  50.4  -1.2
COC(=O)OCOC(F)(F)F.O >> CO.O=C(O)OCOC(F)(F)F  52.1  +4.5
COC(=O)OCOC(F)(F)F.O >> COC(=O)OCOC(O)(F)F.F  72.7  -5.1